Computed reactions, easiest found (gas phase, no zero-point energy; products apart; closed-shell steps only; ±0.6 kcal/mol)

reaction, barrier, reaction energy (kcal/mol)
O=C=NCCC(=O)O -> O=C1CCNC(=O)O1 | 56 | -4
O=C=NCCC(=O)O -> C=NC(=O)OC(=C)O | 59 | +41
O=C=NCCC(=O)O -> C=CC(=O)O.N#CO | 61 | +42
O=C=NCCC(=O)O -> C=CC(=O)O.N=C=O | 71 | +18
O=C=NCCC(=O)O -> O=C=NCC=C(O)O | 76 | +25
O=C=NCCC(=O)O -> CCN=C=O.O=C=O | 78 | -5
O=C=NCCC(=O)O -> O=C1N=CCC(O)O1 | 78 | +21